Computed reactions and their energies (gas phase, no zero-point energy; products apart; closed-shell steps only)

CC1N(SNO)C1(N)N

| product | reaction energy (kJ/mol) | kind |
|---|---|---|
| CC1NC1(N)N.ON=S | +55 ± 3 |  |
| C=CC(N)(N)NSNO | -46 ± 3 |  |
| CC1N(S)C1(N)N.N=O | +124 ± 9 |  |
| CC(N=S=N)C(=N)N.O | -177 ± 3 | loss of water |

C=CC1(C[SiH3])CN1

| product | reaction energy (kJ/mol) | kind |
|---|---|---|
| C=C[C-](C[SiH3])[NH+]=C | +46 ± 2 | ring opening |
| C/C=C(\C=N)C[SiH3] | -79 ± 2 |  |
| C=C/C(=C/[SiH3])CN | -57 ± 2 |  |
| C=N/C(=C\C)C[SiH3] | -50 ± 2 |  |
| C=C/C(C[SiH3])=N/C | -61 ± 2 |  |
| C/C=C1/CN1.C=[SiH2] | +215 ± 2 |  |
| C=CC1(C)C[SiH2]N1 | -138 ± 2 |  |

C/C=C1/COCN1O

| product | reaction energy (kJ/mol) | kind |
|---|---|---|
| CCC1=[N+]([O-])COC1 | -31 ± 2 | [1,4] hydrogen shift |
| CC(O)C1=NCOC1 | -191 ± 2 | [1,3] shift of a group |

NC1=CC2C=CN2O1

| product | reaction energy (kJ/mol) | kind |
|---|---|---|
| NC(=O)[C@@H]1[C@@H]2C=N[C@@H]21 | -124 ± 2 | [3,5] sigmatropic shift |

C=CC(=C)[SiH2]C(=C=S)SCC

| product | reaction energy (kJ/mol) | kind |
|---|---|---|
| C/C=C1/C[SiH]1C(=C=S)SCC | +71 ± 3 |  |
| C=CC(=C)[SiH2]C=C=S.CC=S | +94 ± 3 |  |

C=C(C)N(CC)C(=C)C

| product | reaction energy (kJ/mol) | kind |
|---|---|---|
| C=C.C=C(C)N=C(C)C | +57 ± 3 | loss of ethylene |
| C=C(C)C/C(C)=N/CC | -35 ± 3 | [1,3] shift of a group |
| C=C([CH2-])[NH+](CC)C(=C)C | +242 ± 3 | [1,3] hydrogen shift |
| CCN1C(C)=CCC1C | -74 ± 3 |  |